Computed reactions, easiest found (electronic energies, gas phase; products apart; closed-shell steps only; machine-learned potential, ±3 kJ/mol)

From CCC[C@H](O)[C@@H](N)OC

| product | barrier (kJ/mol) | reaction energy (kJ/mol) | kind |
|---|---|---|---|
| CCCC(O)C=N.CO | 255 | 69 | loss of methanol |
| CCC/C=C(/N)OC.O | 333 | 55 | loss of water |
| CCC.COC(N)C=O | 399 | 75 |  |
| CC[C@H](CO)[C@@H](N)OC | 439 | 11 |  |
| CCCC(N)(CO)OC | 539 | 2 |  |